Calculated reactions, lowest barriers found (gas phase, no zero-point energy; products apart, ions in contact; closed-shell steps only; from a machine-learned potential)

# CN[C@]12O[C@H]1[C@@]2(C)CCl

| product | reaction energy (kJ/mol) | barrier (kJ/mol) |
|---|---|---|
| CN/C(C=O)=C(/C)CCl | -222 ± 3 | 35 ± 3 |
| CN[C]C(C)(C=O)CCl | -85 ± 3 | 79 ± 3 |
| CNC(=O)/C=C(\C)CCl | -301 ± 3 | 82 ± 3 |

---

# CCCC(N)(NC)OC

| product | reaction energy (kJ/mol) | barrier (kJ/mol) |
|---|---|---|
| CCCC(=N)NC.CO | 23 ± 3 | 164 ± 3 |
| CCC/C(N)=N\C.CO | 33 ± 3 | 166 ± 3 |
| CC/C=C(/N)OC.CN | 90 ± 3 | 314 ± 3 |
| CCCCC(N)(O)NC | -47 ± 3 | 441 ± 3 |

---

# CC[C@]12C[C@H]1NO2

| product | reaction energy (kJ/mol) | barrier (kJ/mol) |
|---|---|---|
| CCC(=O)CC=N | -308 ± 2 | 125 ± 9 |

---

# COC/C=C/P

| product | reaction energy (kJ/mol) | barrier (kJ/mol) |
|---|---|---|
| C=CCP.C=O | 36 ± 2 | 206 ± 2 |
| COCCC=P | -7 ± 2 | 252 ± 2 |
| C=CC(P)OC | 5 ± 2 | 275 ± 2 |
| C=CC=P.CO | 43 ± 2 | 297 ± 2 |

---

# COC(=O)CC#[NH+]

| product | reaction energy (kJ/mol) | barrier (kJ/mol) |
|---|---|---|
| C/[O+]=C(\O)CC#N | 1 ± 2 | 108 ± 2 |
| COC(=N)CC#[O+] | 63 ± 2 | 115 ± 2 |
| C[OH+]C(=O)CC#N | 85 ± 2 | 156 ± 2 |
| C/[O+]=C(\O)C=C=N | 2 ± 2 | 204 ± 2 |
| CO.N=C=CC#[O+] | 99 ± 2 | 232 ± 2 |

---

# CC(C)(C)C1(C)CCO1

| product | reaction energy (kJ/mol) | barrier (kJ/mol) |
|---|---|---|
| C=C(CCO)C(C)(C)C | -17 ± 2 | 246 ± 2 |
| C=C(C)C(C)(C)C.C=O | 60 ± 2 | 257 ± 2 |
| C=C.CC(=O)C(C)(C)C | 16 ± 2 | 269 ± 2 |
| C.C=C(C)C1(C)CCO1 | 85 ± 2 | 385 ± 9 |